Calculated reactions (gas phase, no zero-point energy; relative to separate molecules; products apart, ions in contact; closed-shell steps only)

O=[N+](C=C=[CH:1]C#[O+])[O-:2]>>O=C=[C:1]=C=C[N+](=O)[OH:2]
broken C1-H3; formed H3-O2
barrier 164 ± 2 kJ/mol, ΔE -38 ± 2 kJ/mol


C[NH:1][C:2](=O)[C:3](N=O)=[O:4]>>C[N:1]=[C:2]=O.[O-][N+]#[C:3][OH:4]
broken N1-H5, C2-C3; formed O4-H5
barrier 184 ± 2 kJ/mol, ΔE 129 ± 2 kJ/mol

C[NH:1]C(C(=O)N=O)=[O:2]>>C/[N:1]=C(\C(=O)N=O)[OH:2]
broken N1-H3; formed O2-H3
barrier 212 ± 9 kJ/mol, ΔE 68 ± 9 kJ/mol

C[NH:1]C(=[O:2])[C:3](N=O)=[O:4]>>C/[N:1]=C1\[O:2][C:3]1(N=O)[OH:4]
broken N1-H5; formed O2-C3, O4-H5
barrier 235 ± 9 kJ/mol, ΔE 166 ± 2 kJ/mol

C[NH:1]C(=O)[C:2](N=O)=[O:3]>>C[N:1]1C(=O)[C:2]1(N=O)[OH:3]
broken N1-H4; formed N1-C2, O3-H4
barrier 243 ± 9 kJ/mol, ΔE 136 ± 2 kJ/mol

O=NC(=O)C([NH:2][CH3:1])=[O:3]>>O=NC(=O)C(=[NH:2])[O:3][CH3:1]
broken C1-N2; formed C1-O3
barrier 312 ± 9 kJ/mol, ΔE 73 ± 2 kJ/mol


C[C@@H](OC=[NH:1])[C@H:2]([OH:3])[Br:4]>>CC(OC=[NH2+:1])[CH:2]=[O:3].[Br-:4]
broken C2-Br4, O3-H5; formed N1-H5
barrier 99 ± 2 kJ/mol, ΔE 26 ± 3 kJ/mol

C[C@@H](OC=N)[C@H:1]([OH:2])[Br:3]>>CC(OC=N)[CH:1]=[O:2].[BrH:3]
broken C1-Br3, O2-H4; formed Br3-H4
barrier 162 ± 2 kJ/mol, ΔE 66 ± 2 kJ/mol

C[C@@H:1](OC=N)[C@H:2](O)[Br:3]>>C/[C:1](OC=N)=[CH:2]/O.[BrH:3]
broken C1-H4, C2-Br3; formed Br3-H4
barrier 194 ± 2 kJ/mol, ΔE 100 ± 2 kJ/mol

O[C@H](Br)[C@@H:2]([CH3:1])[O:3]C=[NH:4]>>C(=[O:3])[NH2:4].OC(Br)[CH:2]=[CH2:1]
broken C1-H5, C2-O3; formed N4-H5
barrier 213 ± 2 kJ/mol, ΔE 41 ± 2 kJ/mol

C[C@@H:1]([O:2]C=[NH:3])[C@H:4](O)Br>>C(=[O:2])[NH2:3].C/[CH:1]=[C:4](/O)Br
broken C1-O2, C4-H5; formed N3-H5
barrier 235 ± 2 kJ/mol, ΔE 36 ± 2 kJ/mol

C[C@H]([C@H](O)Br)[O:1][CH:2]=N>>C[C@H]([C@H](O)Br)[OH:1].[NH+]#[C-:2]
broken O1-C2, C2-H3; formed O1-H3
barrier 305 ± 2 kJ/mol, ΔE 114 ± 2 kJ/mol


N[C@H:1]1[CH2:2][C@:3]1(CO)C[C@H](O)CCl>>N/[C:1]([CH3:2])=[C:3](\CO)CC(O)CCl
broken C1-H4, C2-C3; formed C2-H4
barrier 299 ± 9 kJ/mol, ΔE -42 ± 3 kJ/mol

N[C@H]1C[C@]1(CO)C[C@H:1]([OH:2])[CH2:3]Cl>>N[C@H]1C[C@]1(CO)C/[CH:1]=[CH:3]/Cl.[OH2:2]
broken C1-O2, C3-H4; formed O2-H4
barrier 316 ± 3 kJ/mol, ΔE 74 ± 3 kJ/mol

N[C@H]1C[C@]1(CO)[CH2:1][C@@H:2](CCl)[OH:3]>>N[C@H]1C[C@]1(CO)/[CH:1]=[CH:2]/CCl.[OH2:3]
broken C1-H4, C2-O3; formed O3-H4
barrier 336 ± 3 kJ/mol, ΔE 72 ± 3 kJ/mol

N[C@H]1[CH2:1][C@:2]1(CO)[CH2:3][C@H](O)CCl>>N[C@@H]([CH3:1])/[C:2](CO)=[CH:3]/[C@H](O)CCl
broken C1-C2, C3-H4; formed C1-H4
barrier 338 ± 9 kJ/mol, ΔE -15 ± 3 kJ/mol

N[C@H]1C[C@]1(CO)[CH2:1][C@@H:2](CCl)[OH:3]>>ClC[CH:2]=[O:3].N[C@H]1C[C@]1(CO)[CH3:1]
broken C1-C2, O3-H4; formed C1-H4
barrier 389 ± 3 kJ/mol, ΔE 77 ± 3 kJ/mol

N[C@H]1C[C@]1(CO)C[C@H:1]([OH:2])[CH2:3]Cl>>Cl[CH3:3].N[C@H]1C[C@]1(CO)C[CH:1]=[O:2]
broken C1-C3, O2-H4; formed C3-H4
barrier 409 ± 3 kJ/mol, ΔE 73 ± 3 kJ/mol


CC1=[C:4]2N[C:3]2=[N:2][NH:1]N1>>CC(N[NH-:1])=[C:4]=[NH+][C:3]#[N:2]
broken N1-N2, C3-C4
barrier 110 ± 2 kJ/mol, ΔE -137 ± 2 kJ/mol

CC1=C2NC2=[N:2]N[NH:1]1>>CC1=[N:1]N[NH:2]C2=C1N2
broken N1-H3; formed N2-H3
barrier 196 ± 2 kJ/mol, ΔE -12 ± 2 kJ/mol


C/C(Cl)=N/[CH:4]=[CH2:3].CC1=[CH:1][N:2]1[SiH3]>>C/C(Cl)=N/[C@H:4]1[C@@H:1](/C(C)=[N:2]/[SiH3])[CH2:3]1
broken C1-N2; formed C1-C3, C1-C4
barrier 32 ± 4 kJ/mol, ΔE -316 ± 3 kJ/mol

C/C(Cl)=N/[CH:4]=[CH2:3].CC1=[CH:1][N:2]1[SiH3]>>C/C(Cl)=N/[C@@H:4]1[C@H:1](/C(C)=[N:2]\[SiH3])[CH2:3]1
broken C1-N2; formed C1-C3, C1-C4
barrier 55 ± 9 kJ/mol, ΔE -316 ± 3 kJ/mol